Calculated start, saddle point and product (gas phase, electronic energies; ±2 kJ/mol)

C=C1CSN=C([C@@H](O)Cl)[C@H]1C → C=C1CSN=C(C=O)C1C.Cl (loss of hydrogen chloride)

21
reactant, positions in Å
C 0.2 2.3 -0.8
C -0.2 1.1 -0.9
C -0.1 0.4 -2.3
S -1.0 -1.2 -2.3
N -0.3 -1.9 -0.9
C -0.1 -1.2 0.1
C 0.7 -1.8 1.2
O 0.8 -3.2 1.0
Cl 2.3 -1.0 1.1
C -0.7 0.2 0.2
C -0.6 0.9 1.6
H 0.3 2.8 0.2
H 0.6 2.9 -1.7
H -0.6 1.0 -3.1
H 0.9 0.2 -2.5
H 0.3 -1.6 2.2
H 0.6 -3.3 0.1
H -1.7 0.1 -0.0
H 0.5 1.1 1.8
H -1.0 0.2 2.4
H -1.1 1.8 1.6

21
transition state, 156 kJ/mol above the reactant
C 0.2 2.3 -0.7
C -0.2 1.1 -0.9
C -0.1 0.4 -2.2
S -1.0 -1.2 -2.3
N -0.5 -2.0 -0.9
C -0.3 -1.2 0.1
C 0.3 -1.9 1.3
O 1.0 -3.0 1.1
Cl 2.5 -1.0 -0.1
C -0.8 0.2 0.3
C -0.6 0.8 1.6
H 0.3 2.8 0.2
H 0.6 2.9 -1.6
H -0.5 1.0 -3.0
H 0.9 0.1 -2.4
H 0.0 -1.7 2.3
H 1.4 -2.8 0.2
H -1.8 0.2 0.1
H 0.5 0.9 1.9
H -1.1 0.2 2.4
H -1.0 1.8 1.7

21
product, 32 kJ/mol relative to the reactant
C 0.6 2.3 -0.7
C -0.2 1.3 -0.8
C -0.7 0.8 -2.2
S 0.0 -0.9 -2.5
N -0.0 -1.6 -1.0
C -0.4 -1.0 0.1
C -0.4 -2.0 1.3
O 0.2 -3.0 1.4
Cl 2.9 -3.4 -0.4
C -0.7 0.4 0.3
C -0.2 0.9 1.7
H 1.0 2.7 0.2
H 0.9 2.9 -1.6
H -1.8 0.7 -2.2
H -0.4 1.4 -3.0
H -1.1 -1.7 2.1
H 1.7 -3.3 0.1
H -1.8 0.5 0.4
H 0.9 0.8 1.7
H -0.6 0.4 2.5
H -0.4 2.0 1.8

Changing bonds at start, saddle and product (Å; atoms numbered as listed): C7–Cl9 1.84, 2.79, 4.00; O8–H17 0.97, 1.00, 1.97; Cl9–H17 3.06, 2.17, 1.29


C=COC/C=C\C(=O)O → C=CC(CC=O)C(=O)O ([3,3] sigmatropic shift)

17
reactant, positions in Å
C 0.9 0.9 1.3
C 0.5 1.3 0.0
C -0.8 1.1 -0.6
O -0.6 0.3 -1.8
C -0.4 -1.0 -1.6
C 0.0 -1.9 -2.5
C 0.1 0.2 2.3
O -1.0 -0.3 2.1
O 0.8 0.1 3.4
H 1.9 1.2 1.6
H 1.3 1.8 -0.6
H -1.2 2.0 -0.9
H -1.5 0.6 0.1
H -0.7 -1.4 -0.6
H 0.3 -1.5 -3.5
H 0.1 -2.9 -2.3
H 0.2 -0.4 4.0

17
transition state, 123 kJ/mol above the reactant
C 0.9 0.4 0.5
C 0.3 1.5 -0.2
C -1.0 1.6 -0.5
O -1.1 0.1 -1.8
C -0.7 -0.9 -1.2
C 0.6 -1.2 -1.0
C 0.1 -0.3 1.6
O -1.0 -0.3 1.8
O 1.0 -1.1 2.3
H 1.9 0.4 0.6
H 1.0 2.1 -0.8
H -1.4 2.4 -1.1
H -1.8 1.2 0.2
H -1.5 -1.5 -0.6
H 1.3 -0.7 -1.7
H 0.9 -2.1 -0.6
H 0.4 -1.5 3.0

17
product, -66 kJ/mol relative to the reactant
C 0.8 -0.1 0.1
C 0.4 1.3 -0.1
C -0.6 2.0 0.6
O -1.1 -0.6 -2.9
C -0.9 -0.8 -1.7
C 0.5 -0.9 -1.2
C 0.1 -0.7 1.3
O -0.9 -1.5 1.3
O 0.6 -0.3 2.5
H 1.8 -0.2 0.3
H 1.0 1.8 -0.8
H -0.8 3.0 0.3
H -1.2 1.5 1.3
H -1.7 -0.8 -1.0
H 1.2 -0.6 -1.9
H 0.7 -2.0 -0.9
H 0.1 -0.8 3.2

Changing bonds at start, saddle and product (Å; atoms numbered as listed): C3–O4 1.43, 1.92, 4.32; C1–C6 4.80, 2.27, 1.54


C=COC/C=C/F → C=CC(F)CC=O ([3,3] sigmatropic shift)

14
reactant, positions in Å
C 0.5 1.2 -1.9
C 0.2 -0.1 -1.6
C -1.0 -0.4 -0.8
O -0.6 -1.0 0.5
C -0.1 -0.2 1.4
C 0.4 -0.6 2.6
F 1.6 1.5 -2.6
H -0.1 2.0 -1.7
H 0.9 -0.9 -1.9
H -1.6 -1.1 -1.3
H -1.6 0.5 -0.6
H -0.0 0.8 1.1
H 0.8 0.1 3.3
H 0.3 -1.7 2.8

14
transition state, 127 kJ/mol above the reactant
C 0.9 0.6 -0.8
C 0.2 -0.4 -1.3
C -1.2 -0.4 -1.1
O -1.3 -0.9 0.8
C -0.6 -0.0 1.4
C 0.8 0.0 1.4
F 2.2 0.7 -0.9
H 0.5 1.6 -0.6
H 0.7 -1.3 -1.6
H -1.8 -1.3 -1.5
H -1.8 0.5 -1.0
H -1.2 0.9 1.7
H 1.3 0.8 1.9
H 1.3 -0.8 1.1

14
product, -78 kJ/mol relative to the reactant
C 0.7 0.5 -0.3
C 0.0 -0.3 -1.3
C -1.1 -0.0 -1.9
O -1.0 -1.3 2.2
C -0.6 -0.3 1.7
C 0.8 -0.1 1.1
F 2.0 0.8 -0.7
H 0.2 1.5 -0.2
H 0.5 -1.3 -1.5
H -1.5 -0.7 -2.6
H -1.6 0.9 -1.7
H -1.2 0.7 1.7
H 1.4 0.5 1.7
H 1.3 -1.1 1.0

Bond lengths, start to saddle to product (Å; atoms in order): C3–O4 1.42, 1.91, 4.34; C1–C6 4.83, 2.24, 1.52